Lowest calculated barriers found (gas phase, electronic energies; products apart; machine-learned potential, ±0.02 eV)

{
 "reactant": "CCOCC(F)BO",
 "reactions_ev": [
  {
   "product": "C=CF.CCOBO",
   "barrier": 1.43,
   "reaction_energy": -0.66
  },
  {
   "product": "BO.CCO/C=C\\F",
   "barrier": 2.47,
   "reaction_energy": 1.55
  },
  {
   "product": "CCOCCB=O.F",
   "barrier": 2.7,
   "reaction_energy": -0.44,
   "type": "loss of hydrogen fluoride"
  },
  {
   "product": "C=C(F)BO.CCO",
   "barrier": 2.82,
   "reaction_energy": 0.51,
   "type": "loss of ethanol"
  },
  {
   "product": "C=C.OBC(F)CO",
   "barrier": 3.38,
   "reaction_energy": 0.81,
   "type": "loss of ethylene"
  },
  {
   "product": "CCOC/C=B/O.F",
   "barrier": 3.76,
   "reaction_energy": 1.6,
   "type": "loss of hydrogen fluoride"
  }
 ]
}